Calculated relative energies of isomers, kcal/mol (gas phase, no zero-point energy; best shapes found)

N#CCC(=O)CC(=O)O  0.0
N#C/C=C(/O)CC(=O)O  2.3 ± 0.6
N#CCC(=O)C=C(O)O  4.5 ± 0.6
N#CC/C(O)=C\C(=O)O  5.4 ± 0.6

C/C=N/CF  0.0
C=CNCF  3.3 ± 0.4
C/C=[NH+]/[CH-]F  44.8 ± 0.4

C#CC(=O)/C(=C/C)C(C)=C=N  0.0
C#CC(=O)/C(=C\C)C(C)=C=N  3.3 ± 0.8
C#CC(=C=CC)ONC#CC  86.4 ± 0.8

N#CC1=NCCN1  0.0
C/C=N\C(=N)C#N  12.0 ± 0.5
N#C/C=N/CC=N  19.9 ± 0.5
N#CC(=N)N1CC1  27.0 ± 0.5
C=N[C-](C#N)[NH+]=C  38.0 ± 0.5
N#C[C-]1NCC=[NH+]1  39.0 ± 0.5
[NH+]#CC1=NCC[N-]1  66.0 ± 0.5

O=C(F)OCC1CN1  0.0
F[C@@H]1OC[C@]2(CN2)O1  12.4 ± 0.6
O=CON1CC1CF  44.7 ± 0.6
F[C@@H]1OC[C@@H]2CN2O1  49.8 ± 0.6

CC1=C(C)C(Cl)SC1  0.0
C=C1CSCC1(C)Cl  5.0 ± 0.6
C=C(C)C(C)(Cl)C=S  22.5 ± 0.6
C=C1C[C@@H](S)[C@]1(C)Cl  25.0 ± 0.6
C=C1C[C@@H](S)[C@@]1(C)Cl  25.2 ± 0.6

CCCC(=O)C(C)F  0.0
CC/C=C(\O)C(C)F  9.5 ± 0.6
CCC/C(O)=C(/C)F  12.6 ± 0.6
CCC[C@@]1(O)C[C@H]1F  25.8 ± 0.6

C/C(=N\P)C(=O)/C(S)=C/Cl  0.0
CC1(NP)S/C(=C/Cl)C1=O  2.2 ± 0.7
C[C@@]1(NP)C(=O)C(=S)[C@@H]1Cl  11.6 ± 0.7
C/C(=[NH+]\P)C(Cl)C([S-])=C=O  29.3 ± 0.7

O=C1C=CC([O-])(O)C(Br)=C1  0.0
O=C1C(Br)=CC([O-])=CC1O  0.9 ± 0.7
O=C1C=CC([O-])(O)C=C1Br  1.4 ± 0.7

C=C(C)CC(C)C=S  0.0
CC1(C)CC1(C)C=S  2.9 ± 0.6
C=C1C(S)CC1(C)C  3.3 ± 0.6
C[C@@]12C[C@H](S)[C@]1(C)C2  8.8 ± 0.6